Isomers by computed energy, kcal/mol (electronic energies, gas phase; best shapes found)

OP(F)/C=C1/CS1  0.0
OP(F)C1CC1=S  7.0 ± 0.5
OP(F)SC1=CC1  16.6 ± 0.5
O/P=C/CC(F)=S  20.4 ± 0.5

---

CO[Si@@]1(O)CC=N[C@@]1(C)O  0.0
CO[Si]1(O)CCNCC1=O  1.7 ± 0.7
CO[Si](O)(CC=N)C(C)=O  4.2 ± 0.7
CO[Si@@]1(O)CC=NC[C@H]1O  4.9 ± 0.7
C=C(O)[Si](O)(CC=N)OC  5.3 ± 0.7
C=C(O)[Si](O)(/C=C\N)OC  6.6 ± 0.7
C=CNC/C(O)=[Si](\O)OC  61.6 ± 0.7

---

CC1(C)NCCNC1=S  0.0
C=CNC(C)(C)C(N)=S  8.5 ± 0.6
CC1(C)NCCN=C1S  10.2 ± 0.6
CC(C)=NCCNC=S  11.7 ± 0.7
C=NC(C)(C)C(=S)NC  12.3 ± 0.7
CC(C)(C=S)NCC=N  31.0 ± 0.6
CC1(C)N2CCNC21S  32.5 ± 0.6
CC1(C)[NH2+]C[CH-]NC1=S  57.7 ± 0.6

---

CCCOC1=CCSC1O  0.0
CCCO/C(C=O)=C/CS  10.8 ± 0.7
CCCO[C@@H](C=O)[C@@H]1CS1  13.4 ± 0.7
CCCOC(/C=C/S)=C/O  19.5 ± 0.7
CCCO/C(=C/O)C1CS1  19.8 ± 0.7
CCC/[O+]=C(/C=O)CC[S-]  51.0 ± 2.1

---

C[C@@H]1C(=O)[C@@H]1C(=N)Cl  0.0
CC1C(=O)/C1=C(\N)Cl  7.5 ± 0.6
CC1C(O)=C1C(=N)Cl  16.4 ± 0.6

---

CC(C)[C@@H](O)[C@H](C)C#N  0.0
CC(C)[C@H]1OC(=N)[C@H]1C  11.8 ± 0.6
CC(C)[C@@H](O)[C@@]1(C)C=N1  41.4 ± 0.6

---

C=C(C)[C@@](C)(O)[Si@@H](C)F  0.0
C=C(C)C(C)(O)[SiH2]CF  62.9 ± 0.6
CC1(C)OC1(C)[SiH2]CF  69.5 ± 0.6

---

CCC1(F)C=CNO1  0.0
C#CC(F)(CC)ON  34.2 ± 0.6
CCC(=C=CF)ON  40.2 ± 0.6

---

C[C@@]1(O)C(=O)NC[C@@H]1C=O  0.0
C[C@H](O)[C@@H]1CNC(=O)C1=O  2.6 ± 0.7
CC(O)(/C=C/N)C(=O)C=O  32.1 ± 0.7
CC(=O)C(CN)C(O)=C=O  36.8 ± 0.7
C[C@@]1(O)C(=O)C(=O)[C@H]1CN  37.5 ± 0.7

---

C#CC(C)(C)C(Br)CC  0.0
C=C1C[C@@]1(C)[C@@H](Br)CC  2.8 ± 0.6
C=C1C(C)(C)C1(Br)CC  4.7 ± 0.6